[1,6] hydrogen shift, calculated (gas phase, electronic energies; closed-shell steps only)

(barrier, reaction energy; kcal/mol)
- CC1=C=NC=NC1 → CC1[C]N=CN=C1: 49.5 ± 0.5, 8.3 ± 0.5
- CSC/C(C=N)=C(\C)N=O → C=[S+]CC(=C\N)/C(C)=N/[O-]: 47.6 ± 2.1, 32.0 ± 2.1
- N=NC[Si@H](N=S)[C@@H](N)CN → [N-]=NC[Si@H](N=[SH+])[C@@H](N)CN: 20.2 ± 2.1, 0.6 ± 2.1
- C=C1CCN(C)CC1=O → C=[N+]1CCC(C)=C([O-])C1: 62.2 ± 0.6, 39.6 ± 0.6
- N#CC(C#N)=C([O-])C=[NH2+] → N#CC(=C=N)C(=O)C=N: 28.0 ± 0.6, 7.8 ± 0.7
- C=C1NC[C@H](O)[C@@](N)(Cl)O1 → CC1=[NH+]C[C@H]([O-])[C@@](N)(Cl)O1: 42.0 ± 0.7, 19.7 ± 0.7